Computed reactions, easiest found (gas phase, electronic energies; products apart, ions in contact; closed-shell steps only)

From C=C(CCl)C(C)CCC

| product | barrier (kcal/mol) | reaction energy (kcal/mol) | kind |
|---|---|---|---|
| CCC[C@]1(C)C[C@H]1CCl | 76.1 ± 0.6 | 4.5 ± 0.6 |  |
| C[C@H]1CCCC[C@@H]1CCl | 105.2 ± 0.7 | -21.4 ± 0.6 |  |


From CC#C[C@H]1C[C@H](F)O1

| product | barrier (kcal/mol) | reaction energy (kcal/mol) | kind |
|---|---|---|---|
| C=CC#CC.O=CF | 50.1 ± 0.6 | -2.7 ± 0.6 | retro-[2+2] cycloaddition |


From CC1(Br)N=C1N

| product | barrier (kcal/mol) | reaction energy (kcal/mol) | kind |
|---|---|---|---|
| CC1=NC1=[NH2+].[Br-] | 20.0 ± 0.5 | 15.7 ± 0.5 | dissociation |
| CC(N)(Br)C#N | 68.1 ± 2.0 | -25.6 ± 0.4 |  |
| CC1(Br)NC1=N | 77.1 ± 0.4 | 8.6 ± 0.4 | [1,3] hydrogen shift |